Substituent effects on [R]CC(=O)O with hydrazine, computed (gas phase, no zero-point energy; reactants and products apart; closed-shell steps only; lowest routes found; from a machine-learned potential, ±0.6 kcal/mol)

R = methoxy: COCC(=O)O.NN → COCC(=O)NN.O

barrier, reaction energy (kcal/mol)
R = vinyl, 36, -7
R = bromo, 41, -10
R = methoxy, 37, -10
R = allyl, 42, -7
R = fluoromethyl, 33, -7